Calculated reaction energies (electronic energies, gas phase; reactants and products apart)

# NC[C@]1(N)S[C@H]1F
- N=C(CN)C(F)S: reaction energy 6 ± 2 kJ/mol
- NCC(N)C(F)=S: reaction energy -3 ± 2 kJ/mol
- NC/C(N)=C(/F)S: reaction energy 5 ± 2 kJ/mol
- NCC(F)C(N)=S: reaction energy -69 ± 2 kJ/mol
- CN.N=C1SC1F: reaction energy 141 ± 2 kJ/mol

# C=C(O)O.O=NC1(F)CS1
- O=C(O)CN(O)C1(F)CS1: reaction energy -206 ± 3 kJ/mol
- O=C(O)CONC1(F)CS1: reaction energy -175 ± 3 kJ/mol
- F.O=NC(=S)CCC(=O)O: reaction energy -157 ± 9 kJ/mol

# NC1=C(Cl)C2NSN12
- NC1=NSNC=C1Cl: reaction energy -198 ± 2 kJ/mol
- NC1=C(Cl)C([NH+]=S)[N-]1: reaction energy 5 ± 9 kJ/mol
- [NH-]C1=C(Cl)C2NS[NH+]12: reaction energy 125 ± 2 kJ/mol
- [NH-]C1=C(Cl)C([NH+]=S)N1: reaction energy 21 ± 9 kJ/mol